Calculated barriers (gas phase, no zero-point energy; machine-learned potential, ±0.6 kcal/mol)

From O=C1[C@@H](O)[C@]12CCCS2
- [O-]/C(=C/O)C1=[S+]CCC1: Ea = 12.6 kcal/mol
- O=C1SCCC/C1=C\O: Ea = 40.6 kcal/mol
- O=C/C(O)=C1\CCCS1: Ea = 57.8 kcal/mol